Computed reactions, easiest found (gas phase, no zero-point energy; relative to the pair in contact; products in contact; from a machine-learned potential, ±0.6 kcal/mol)

From C=[N+]([O-])O.[S-]CBr
1. C=S=O.C=[NH+][O-].[Br-]; ΔE -18.9 kcal/mol   barrier 36.2 kcal/mol

* * *

From C=C1C=CC=[S+]1.C=O
1. C=C1C2C=C[S+]1CO2; ΔE 15.9 kcal/mol   barrier 24.9 kcal/mol
2. C=C1C=CC2OC[S+]12; ΔE 18.2 kcal/mol   barrier 31.1 kcal/mol
3. C=C1[CH+][C@H]2CO[C@H]2S1; ΔE 36.0 kcal/mol   barrier 45.0 kcal/mol
4. CO/C=C1/C=CC=[S+]1; ΔE -21.0 kcal/mol   barrier 48.9 kcal/mol